Easiest reactions found, calculated (electronic energies, gas phase; reactants and products apart; closed-shell steps only)

reaction, reaction energy, barrier (kcal/mol)
CNC1NC(F)=C1Cl>>CN/C=C(\Cl)C(=N)F  -32.5 ± 0.6  9.6 ± 0.6
CNC1NC(F)=C1Cl>>C/N=C/N/C(F)=C/Cl  -19.8 ± 0.6  50.1 ± 0.6
CNC1NC(F)=C1Cl>>CNC1=[NH+][C-](F)C1Cl  29.4 ± 0.6  65.1 ± 0.6
C/C=C(\Cl)NN.C=NOCO>>CC(CNOCO)/C(Cl)=N/N  -28.6 ± 0.8  18.0 ± 0.8
C/C=C(\Cl)NN.C=NOCO>>C=NOCO[C@H](C)[C@@H](Cl)NN  -13.5 ± 0.8  59.7 ± 0.8
C=C(C)/N=C(\C)CCS>>C=C(C)NC1(C)CCS1  2.2 ± 0.6  33.9 ± 0.6
C=C(C)/N=C(\C)CCS>>CC1=NC(C)(CCS)C1  3.6 ± 0.6  43.5 ± 0.6
C=C(C)/N=C(\C)CCS>>C=C(CCS)N=C(C)C  1.2 ± 0.6  43.7 ± 0.6
C=C(C)/N=C(\C)CCS>>CC(C)=N[C@]1(C)C[C@H]1S  10.1 ± 0.6  63.7 ± 0.6
C=C(C)/N=C(\C)CCS>>C=C/C(C)=N/C(=C)C.S  20.2 ± 0.6  71.7 ± 0.7
C=C(C)/N=C(\C)CCS>>C.C=C(C)/N=C1/CCS1  12.5 ± 0.6  86.7 ± 0.6
C=C(C)/N=C(\C)CCS>>C.C=C=NC(=C)CCS  32.2 ± 0.6  87.2 ± 0.6
O=C1CCCOC12CC2>>C=CC1OCCCC1=O  -1.6 ± 0.4  57.9 ± 0.4
O=C1CCCOC12CC2>>C=CC1=C(O)CCCO1  1.3 ± 0.4  68.1 ± 0.4
O=C1CCCOC12CC2>>C=CCC(=O)C1(O)CC1  10.2 ± 0.4  77.7 ± 0.4
O=C1CCCOC12CC2>>O=C(CCCO)C1=CC1  38.8 ± 0.4  81.9 ± 0.4
O=C1CCCOC12CC2>>O[C@]12CC[C@H]1OC21CC1  38.1 ± 0.4  106.2 ± 0.4